Calculated relative energies of isomers, kcal/mol (gas phase, no zero-point energy; best shapes found; ±0.4 kcal/mol)

C#CC/C=C/CC(=O)OC < C=C1CC2=CCC2(OC)O1 < C#CC/C(C=C)=C(\O)OC < C#CCC1=CCC1(O)OC < C=C1C[C@@]12C=C[C@@]2(O)OC
0.0, 19.4, 21.9, 31.0, 40.1

CC(=N)CF < C/C(N)=C/F < C=C(N)CF < C=C(F)CN < NC1(F)CC1 < N[C@@H]1C[C@H]1F < FCC1CN1 < C=C([NH3+])[CH-]F < [CH-]=C([NH3+])CF
0.0, 2.6, 3.3, 6.9, 9.0, 17.5, 20.6, 69.9, 77.8